Lowest calculated barriers found (gas phase, no zero-point energy; relative to the pair in contact; products in contact; machine-learned potential)

C[S-].ClC/C=C\c1ccco1
- C=CC(SC)c1ccco1.[Cl-]: activation energy 12.6 ± 0.8 kcal/mol, energy change -23.0 ± 0.8 kcal/mol
- CSC(C=C=C/C=C\[O-])CCl: activation energy 26.9 ± 0.8 kcal/mol, energy change 11.7 ± 0.8 kcal/mol
C=[OH+].ClC/C=C/Cc1ccccc1
- C=C[CH+]Cc1ccccc1.C=O.Cl: activation energy 5.9 ± 0.9 kcal/mol, energy change 2.6 ± 0.9 kcal/mol
C=CCCl.[N-]=[N+]=[N-]
- C=CCN=[N+]=[N-].[Cl-]: activation energy 15.4 ± 0.5 kcal/mol, energy change -11.7 ± 0.5 kcal/mol
- ClCC1C[N-]N=N1: activation energy 22.9 ± 0.6 kcal/mol, energy change -2.2 ± 0.5 kcal/mol
- ClCC1CN=N[N-]1: activation energy 22.9 ± 0.5 kcal/mol, energy change -2.1 ± 0.5 kcal/mol
- C=C=C.[Cl-].[N-]=[N+]=N: activation energy 31.2 ± 0.5 kcal/mol, energy change 3.1 ± 0.5 kcal/mol
ClC/C=C/c1ccc(Cl)cc1.[NH4+]
- ClCC[CH+]c1ccc(Cl)cc1.N: activation energy 20.2 ± 0.8 kcal/mol, energy change 15.7 ± 0.8 kcal/mol
FC(F)(F)O/C=C/CCl.O=[N+]=O
- O=NOC(/C=[O+]\C(F)(F)F)CCl: activation energy 14.7 ± 2.2 kcal/mol, energy change -37.1 ± 2.2 kcal/mol
ClC/C=C/c1ccco1.[Br-]
- BrC/C=C/c1ccco1.[Cl-]: activation energy 15.6 ± 0.7 kcal/mol, energy change 4.6 ± 0.8 kcal/mol
- C=CC(Br)c1ccco1.[Cl-]: activation energy 25.1 ± 0.7 kcal/mol, energy change 10.4 ± 0.8 kcal/mol
- C=C[CH-]c1ccco1.ClBr: activation energy 51.6 ± 2.2 kcal/mol, energy change 39.6 ± 2.1 kcal/mol
- [O-]/C=C\C=C=CC(Br)CCl: activation energy 56.5 ± 0.7 kcal/mol, energy change 49.7 ± 0.7 kcal/mol
CS(=O)/C=C\CCl.[F-]
- C/S([O-])=C\C(F)CCl: activation energy 1.9 ± 0.6 kcal/mol, energy change -1.8 ± 0.6 kcal/mol
- C=CC(F)S(C)=O.[Cl-]: activation energy 8.9 ± 0.6 kcal/mol, energy change -33.0 ± 0.6 kcal/mol
- CF.[O-]S/C=C\CCl: activation energy 43.1 ± 0.6 kcal/mol, energy change -3.5 ± 0.6 kcal/mol
C=[NH2+].CC(C)/C=C\CCl
- CC(C)=CC(C[NH3+])CCl: activation energy 17.5 ± 0.6 kcal/mol, energy change -23.3 ± 0.6 kcal/mol
- CC(C)C(/C=C/Cl)C[NH3+]: activation energy 19.2 ± 0.6 kcal/mol, energy change -18.2 ± 0.6 kcal/mol
- C[NH2+]C(/C=C/Cl)C(C)C: activation energy 29.6 ± 0.7 kcal/mol, energy change -17.1 ± 0.6 kcal/mol
- C=[NH+]C(CCCl)C(C)C: activation energy 34.5 ± 0.6 kcal/mol, energy change -19.2 ± 0.6 kcal/mol
- C=[NH+]C(CCl)CC(C)C: activation energy 39.2 ± 0.6 kcal/mol, energy change -16.1 ± 0.6 kcal/mol
C=C(C)/C=C/CCl.[BH4-]
- B.C=CCC(=C)C.[Cl-]: activation energy 23.3 ± 0.6 kcal/mol, energy change -7.9 ± 0.6 kcal/mol
- [BH3-]C(C)(C)/C=C/CCl: activation energy 61.1 ± 0.6 kcal/mol, energy change -26.2 ± 0.6 kcal/mol
- CC1(/C=C/CCl)[BH2-]C1.[H][H]: activation energy 69.8 ± 0.6 kcal/mol, energy change 0.1 ± 0.6 kcal/mol
FC/C=C\CCl.[Br-]
- FC/C=C\CBr.[Cl-]: activation energy 13.6 ± 0.5 kcal/mol, energy change 2.9 ± 0.6 kcal/mol
- C=CC(Br)CF.[Cl-]: activation energy 21.8 ± 0.5 kcal/mol, energy change 4.6 ± 0.6 kcal/mol
- Br.C=C/C=C\F.[Cl-]: activation energy 39.7 ± 0.5 kcal/mol, energy change 21.1 ± 0.5 kcal/mol
- ClC/C=C\CBr.[F-]: activation energy 65.2 ± 0.5 kcal/mol, energy change 29.7 ± 0.6 kcal/mol
CC/C=C/CCl.[CH2-]C#N
- CC/C=C/CCC#N.[Cl-]: activation energy 6.1 ± 0.6 kcal/mol, energy change -55.0 ± 0.6 kcal/mol
- C=CC(CC)CC#N.[Cl-]: activation energy 9.7 ± 0.6 kcal/mol, energy change -50.8 ± 0.6 kcal/mol
- C=C/C=C/C.CC#N.[Cl-]: activation energy 15.2 ± 0.6 kcal/mol, energy change -36.8 ± 0.6 kcal/mol
- CC#N.CC/C=C/[CH-]Cl: activation energy 18.5 ± 0.6 kcal/mol, energy change 8.8 ± 0.6 kcal/mol
- CC[CH-]C(CCl)CC#N: activation energy 18.9 ± 0.7 kcal/mol, energy change 13.4 ± 0.6 kcal/mol
- CC#N.CC/[C-]=C/CCl: activation energy 21.4 ± 0.6 kcal/mol, energy change 16.1 ± 0.6 kcal/mol
- CC#N.CC/C=[C-]/CCl: activation energy 22.1 ± 0.6 kcal/mol, energy change 16.5 ± 0.6 kcal/mol
F/C=C/CCl.[Br-]
- C=CC(F)Br.[Cl-]: activation energy 25.3 ± 0.5 kcal/mol, energy change 7.5 ± 0.5 kcal/mol